[R]C=C with hydrazine (addition): computed barriers for 5 substituents R (gas phase, no zero-point energy; relative to separate molecules; closed-shell steps only; lowest routes found; machine-learned potential)

R = hydroxymethyl: C=CCO.NN → NNCCCO

| R | barrier (kcal/mol) | reaction energy (kcal/mol) |
|---|---|---|
| 2-thienyl | 46.1 ± 0.6 | -17.1 ± 0.6 |
| silyl | 42.5 ± 0.4 | -21.0 ± 0.3 |
| hydroxymethyl | 45.1 ± 0.5 | -19.4 ± 0.4 |
| H | 52.2 ± 0.3 | -22.6 ± 0.3 |
| 4-methoxyphenyl | 50.1 ± 0.8 | -18.4 ± 0.8 |